Computed reactions, easiest found (gas phase, no zero-point energy; reactants and products apart; closed-shell steps only)

reactant: C=C=C.CS
product: C=C(C)SC
barrier: 2.05 ± 0.02 eV
reaction energy: -1.69 ± 0.02 eV

reactant: C=C=C.CS
product: C=C[CH-][SH+]C
barrier: 2.90 ± 0.02 eV
reaction energy: 0.77 ± 0.02 eV

reactant: CN/C(N)=C(\OC=O)SC
product: C.CNC(=N)C(=S)OC=O
barrier: 2.51 ± 0.03 eV
reaction energy: 0.33 ± 0.03 eV

reactant: CN/C(N)=C(\OC=O)SC
product: CNC(=N)C(OC=O)SC
barrier: 2.63 ± 0.03 eV
reaction energy: -0.31 ± 0.03 eV

reactant: CN/C(N)=C(\OC=O)SC
product: C.C/N=C(/N)C(=S)OC=O
barrier: 3.83 ± 0.03 eV
reaction energy: 0.55 ± 0.03 eV

reactant: C=C=CCO.C=[O+][O-]
product: C=C=CCOCOO
barrier: -0.09 ± 0.01 eV
reaction energy: -2.10 ± 0.01 eV

reactant: C=C=CCO.C=[O+][O-]
product: OC/C=C1/CCOO1
barrier: -0.01 ± 0.01 eV
reaction energy: -3.41 ± 0.01 eV

reactant: C=C=CCO.C=[O+][O-]
product: C=C1OOCC1CO
barrier: 0.01 ± 0.01 eV
reaction energy: -3.50 ± 0.01 eV

reactant: C=C=CCO.C=[O+][O-]
product: OC/C=C1\CCOO1
barrier: 0.06 ± 0.01 eV
reaction energy: -3.43 ± 0.01 eV

reactant: C=C=CCO.C=[O+][O-]
product: C=C1COOC1CO
barrier: 0.12 ± 0.01 eV
reaction energy: -3.34 ± 0.01 eV